Isomers by computed energy, kJ/mol (gas phase, no zero-point energy; best shapes found; ±3 kJ/mol)

| isomer | energy |
|---|---|
| C=C1S[C@]1(C)C[C@@H](C)O | 0 |
| C[C@@H](O)C[C@]1(C)CC1=S | 39 |
| C#C[C@](C)(S)C[C@@H](C)O | 61 |

| isomer | energy |
|---|---|
| BC1(C(C)=O)[C@H](C)[C@H]1C | 0 |
| B[C@]1(C(C)=O)[C@@H](C)[C@H]1C | 12 |
| B/C(=C(\C)O)C(C)C=C | 14 |
| B[C@H](C(C)=O)[C@H](C)C=C | 20 |
| B[C@H](C(C)=O)[C@@H](C)C=C | 21 |
| BC1(C(=C)O)[C@H](C)[C@H]1C | 57 |

| isomer | energy |
|---|---|
| CC1(O)CC=NC1=O | 0 |
| C/C(O)=C\CN=C=O | 21 |
| C/C=N\C(=O)C(C)=O | 35 |
| C[C@]12C[C@H](NC1=O)O2 | 81 |
| C[C@]12CC=N[C@@]1(O)O2 | 91 |

| isomer | energy |
|---|---|
| C[BH2-]/C(N)=[NH+]/O | 0 |
| BC(C)(N)NO | 77 |
| [BH3-]C/C(N)=[NH+]/O | 78 |